Computed barriers and reaction energies (electronic energies, gas phase; reactants and products apart; closed-shell steps only)

C1[C:4](=[CH2:3])C[C:5]1=[CH2:6].N1=NC12[CH:1]=[CH:2]2>>C1[C@@:4]23C[C@:5]12[CH2:6][C@H:1]1[C@]2(N=N2)[C@H:2]1[CH2:3]3
formed C1–C6, C2–C3, C4–C5
barrier 0.94 ± 0.03 eV, reaction energy -2.27 ± 0.04 eV

* * *

CC[C:1]1(C)[CH-][N+]#C[CH2:2]1>>CC/[C:1](C)=C\N=C=[CH2:2]
broken C1–C2
barrier 0.80 ± 0.09 eV, reaction energy -1.86 ± 0.09 eV

* * *

CC(P)[CH2:1][CH2:2][NH2:3]>>CC(P)[CH:1]=[CH2:2].[NH3:3]
broken C1–H4, C2–N3; formed N3–H4
barrier 3.06 ± 0.02 eV, reaction energy +0.59 ± 0.02 eV

C[CH:1]([PH2:2])[CH2:3]CN>>C/[CH:1]=[CH:3]/CN.[PH3:2]
broken C1–P2, C3–H4; formed P2–H4
barrier 3.14 ± 0.02 eV, reaction energy +1.00 ± 0.02 eV

NCC[CH:2]([CH3:1])[PH2:3]>>NCC[CH:2]=[PH:3].[CH4:1]
broken C1–C2, P3–H4; formed C1–H4
barrier 3.87 ± 0.09 eV, reaction energy +0.80 ± 0.02 eV

* * *

CNC[CH2:1][NH:2][NH2:3]>>CNC[CH:1]=[NH:2].[NH3:3]
broken C1–H4, N2–N3; formed N3–H4
barrier 3.26 ± 0.02 eV, reaction energy -0.53 ± 0.02 eV

CN[CH2:1]C[NH:2][NH2:3]>>CN[CH:1]1C[NH:2]1.[NH3:3]
broken C1–H4, N2–N3; formed C1–N2, N3–H4
barrier 3.32 ± 0.09 eV, reaction energy +0.06 ± 0.02 eV

* * *

Brc1n[nH]cnc1=[S:1].F[C@:2]12C[Si@H:3]1S2>>F[CH:2]1C/[Si:3](=[S+:1]\[C-]2N=CNN=C2Br)S1
broken C2–Si3, Si3–H4; formed S1–Si3, C2–H4
barrier 0.42 ± 0.04 eV, reaction energy -1.65 ± 0.10 eV

F[C@@:3]12S[Si@@H:5]1[CH2:4]2.S=c1nc[nH][n:1][c:2]1Br>>F[C:3](S/[Si-:5]=[N+:1]1/NC=NC(=S)[CH:2]1Br)=[CH2:4]
broken C3–Si5, C4–Si5, Si5–H6; formed N1–Si5, C2–H6
barrier 0.49 ± 0.04 eV, reaction energy -1.59 ± 0.04 eV

* * *

C[C:1]1([NH2:2])CCN[CH2:3][P:4]1N>>C[C:1]1([P:4](N)[NH2:2])CCN[CH2:3]1
broken C1–N2, C3–P4; formed C1–C3, N2–P4
barrier 3.18 ± 0.03 eV, reaction energy -0.42 ± 0.03 eV

CC1([NH2:1])P(N)CNC[CH2:2]1>>CC1([NH3+:1])P(N)CNC[CH-:2]1
broken C2–H3; formed N1–H3
barrier 3.20 ± 0.03 eV, reaction energy +3.08 ± 0.03 eV

CC1(N)P(N)C[NH:3][CH2:2][CH2:1]1>>CC(N)(P(N)C[N:3]=[CH2:2])[CH3:1]
broken C1–C2, N3–H4; formed C1–H4
barrier 4.54 ± 0.03 eV, reaction energy +0.66 ± 0.03 eV

C[C:1]1([NH2:2])P(N)CNC[CH2:3]1>>C[C:1](P(N)CNC[CH3:3])=[NH:2]
broken C1–C3, N2–H4; formed C3–H4
barrier 4.66 ± 0.03 eV, reaction energy +0.43 ± 0.03 eV

* * *

N=C/[CH:4]=N\[CH2:3][O:2]C(N)=[CH2:1]>>N=C[CH:4](N=[CH2:3])[CH2:1]C(N)=[O:2]
broken O2–C3; formed C1–C4
barrier 1.01 ± 0.03 eV, reaction energy -1.45 ± 0.03 eV

C=C(N)O[CH2:1]/N=[CH:2]\[CH:3]=[NH:4]>>C=C(N)O/[CH:1]=N/[CH:2]1[CH2:3][NH:4]1
broken C1–H5; formed C2–N4, C3–H5
barrier 2.57 ± 0.03 eV, reaction energy +0.20 ± 0.03 eV

C=[C:1]([NH2:2])[O:3]C/N=C\C=N>>C=[C:1]=[NH:2].N=C/C=N\C[OH:3]
broken C1–O3, N2–H4; formed O3–H4
barrier 2.68 ± 0.03 eV, reaction energy +1.06 ± 0.03 eV

C=C(N)O[CH2:1]/[N:2]=C\C=N>>C=C(N)O/[CH:1]=[NH+:2]/[CH-]C=N
broken C1–H3; formed N2–H3
barrier 2.71 ± 0.03 eV, reaction energy +0.69 ± 0.03 eV

* * *

CC/[C:1](=C/Br)[CH:2](C)[NH2:3]>>CC/[CH:1]=C/Br.C[CH:2]=[NH:3]
broken C1–C2, N3–H4; formed C1–H4
barrier 3.57 ± 0.02 eV, reaction energy +0.82 ± 0.02 eV

* * *

C=[C:1]1O[C:2]1=C=C(C)/N=[C:3](\C)[SiH3]>>C=[C:1]1O[C:2]#CC(C)=N[C:3]1(C)[SiH3]
broken C1–C2; formed C1–C3
barrier 1.78 ± 0.03 eV, reaction energy -0.16 ± 0.03 eV

C=C1OC1=C=C(C)/[N:1]=[C:2](\[CH3:3])[SiH3:4]>>C=C1OC1=C=C(C)[N:1]([CH:2]=[CH2:3])[SiH3:4]
broken C2–Si4, C3–H5; formed N1–Si4, C2–H5
barrier 2.78 ± 0.03 eV, reaction energy -0.49 ± 0.03 eV

* * *

C(=[O:1])[C@@H:2]1N2CC[C@:3]1([OH:4])C2>>C(/[OH:1])=[CH:2]/N1CC[C:3](=[O:4])C1
broken C2–C3, O4–H5; formed O1–H5
barrier 1.14 ± 0.03 eV, reaction energy -0.73 ± 0.03 eV

O=C[C@@H:1]1N2CC[C@:2]1([OH:3])C2>>O=C[CH2:1]N1CC[C:2](=[O:3])C1
broken C1–C2, O3–H4; formed C1–H4
barrier 3.15 ± 0.03 eV, reaction energy -1.01 ± 0.03 eV

O[C@@]12CCN(C1)[C@H:2]2C=[O:1]>>OC12CCN(C1)/[C:2]2=C/[OH:1]
broken C2–H3; formed O1–H3
barrier 3.20 ± 0.03 eV, reaction energy +0.58 ± 0.03 eV

O=C[C@@H]1N2CC[C@:1]1([OH:2])[CH2:3]2>>O=CC1N([CH3:3])CC[C:1]1=[O:2]
broken C1–C3, O2–H4; formed C3–H4
barrier 3.36 ± 0.03 eV, reaction energy -0.88 ± 0.03 eV

C1C[C@]2([OH:3])CN1[C@H]2[CH:2]=[O:1]>>C1C[C@]23CN1[C@H]2[C@@H:2]([OH:1])[O:3]3
broken O3–H4; formed O1–H4, C2–O3
barrier 3.55 ± 0.03 eV, reaction energy +1.92 ± 0.03 eV

* * *

C[C:1]1([F:2])CNN[CH2:3]1>>C[C:1]1=[CH:3]NNC1.[FH:2]
broken C1–F2, C3–H4; formed F2–H4
barrier 2.52 ± 0.02 eV, reaction energy +0.49 ± 0.02 eV

C1NNC[C:2]1([CH3:1])[F:3]>>C1NNC[C:2]1=[CH2:1].[FH:3]
broken C1–H4, C2–F3; formed F3–H4
barrier 2.74 ± 0.02 eV, reaction energy +0.83 ± 0.02 eV

CC1(F)C[NH:1]N[CH2:2]1>>CC1(F)C[N:1]=[NH+][CH-:2]1.[H:3][H:4]
broken N1–H3, C2–H4; formed H3–H4
barrier 2.86 ± 0.02 eV, reaction energy +1.75 ± 0.02 eV

* * *

C=C(SC)[CH:2](C#[CH:1])[CH:3](C)[CH3:4]>>C=C(SC)[CH:2]=C=[CH2:1].C[CH:3]=[CH2:4]
broken C2–C3, C4–H5; formed C1–H5
barrier 2.45 ± 0.03 eV, reaction energy +1.00 ± 0.03 eV

CSC([CH:3](C(C)C)[C:2]#[CH:1])=[CH2:4]>>CSC1=[C:3](C(C)C)[CH:2]=[CH:1][CH2:4]1
broken C3–H5; formed C1–C4, C2–H5
barrier 3.02 ± 0.03 eV, reaction energy -1.57 ± 0.03 eV

C=C(SC)[CH:3]([C:2]#[CH:1])[CH:4](C)C>>C=C(SC)[CH:3]1[CH:1]=[C:2]1[CH:4](C)C
broken C3–C4; formed C1–C3, C2–C4
barrier 3.56 ± 0.09 eV, reaction energy +0.58 ± 0.03 eV

C#CC(C(C)[CH3:3])[C:1](SC)=[CH2:2]>>C#C[C@@H]1[C@@H](C)[CH2:3][CH2:2][C@@H:1]1SC
broken C3–H4; formed C1–H4, C2–C3
barrier 4.71 ± 0.03 eV, reaction energy -0.56 ± 0.03 eV